Loss of hydrogen sulfide: 12 computed examples (electronic energies, gas phase; products apart; closed-shell steps only; machine-learned potential, ±3 kJ/mol)

barrier, reaction energy in kJ/mol
- CCC(S)CP(OC)OC → C/C=C/CP(OC)OC.S: 290, 80
- CC[C@H](CBr)C[C@@](C)(S)CO → CCC(CBr)C/C(C)=C\O.S: 309, 75
- CN1BC(C)(S)OC1 → C=C1BN(C)CO1.S: 195, 73
- C=NC(N)([SiH3])CCS → C=CC(N)([SiH3])N=C.S: 312, 85
- CCC(F)(CC)OCCS → C=COC(F)(CC)CC.S: 328, 93
- C/C(O)=C(\S)CC(C)P → CC(O)=C=CC(C)P.S: 379, 144
- CC(C)C(S)(S)OCO → CC(C)C(=S)OCO.S: 143, 14
- CCC(O)C(O)(O)S → CCC(O)C(=O)O.S: 165, -15
- CC[C@H](CBr)C[C@@](C)(S)CO → C=C(CO)CC(CC)CBr.S: 267, 97
- O=C[C@H](S)[C@H]([SiH3])S → O=C/C=C(\[SiH3])S.S: 290, 59
- SC1CCSC1 → C1=CCSC1.S: 302, 85
- CC[C@H](CBr)C[C@@](C)(S)CO → CCC(/C=C(\C)CO)CBr.S: 311, 90